[R]CC(=O)F with acetate (hydrogen transfer between molecules): computed barriers against R (gas phase, electronic energies; relative to the pair in contact; products in contact; lowest routes found; from a machine-learned potential, ±0.8 kcal/mol)

R = dihydroxyboryl: CC(=O)[O-].O=C(F)CB(O)O → CC(=O)O.O=C(F)C=[B-](O)O

| R | barrier (kcal/mol) | reaction energy (kcal/mol) |
|---|---|---|
| ethynyl | 2 | -7 |
| cyano | 2 | -4 |
| 2-furyl | 6 | 2 |
| 2-thienyl | 9 | 3 |
| cyclopropyl | 9 | 7 |
| dihydroxyboryl | 10 | 8 |
| H | 10 | 9 |
| dimethylphosphino | 11 | 10 |
| methylthio | 11 | 7 |